Calculated barriers for different R in [R]C#N with methyl azide ([3+2] cycloaddition) (electronic energies, gas phase; relative to separate molecules; lowest routes found; ±2 kJ/mol)

R = hydroxy: CN=[N+]=[N-].N#CO → Cn1nnnc1O

R,barrier / kJ/mol,reaction energy / kJ/mol
carboxy,82,-150
hydroxy,99,-163
H,100,-124
ethynyl,103,-121
allyl,111,-119